Isomers, calculated energies in kcal/mol (gas phase, electronic energies; best shapes found; ±0.4 kcal/mol)

| isomer | energy |
|---|---|
| CC/C=C\C=S | 0.0 |
| C/C=C\C1CS1 | 1.1 |
| CC[C@H]1[C@H]2S[C@@H]12 | 25.8 |